Lowest calculated barriers found (gas phase, no zero-point energy; products apart)

From COC(O)([SiH3])Cc1ccc(F)cc1

| product | barrier (kJ/mol) | reaction energy (kJ/mol) | kind |
|---|---|---|---|
| CO.O=C([SiH3])Cc1ccc(F)cc1 | 185 ± 4 | 53 ± 4 | loss of methanol |
| C=C1C=CC(F)=CC1.COC(=O)[SiH3] | 226 ± 4 | 123 ± 4 |  |
| CO[C@@]1(O)CC2=C[C@H]([SiH2]1)C(F)=CC2 | 306 ± 4 | 209 ± 4 |  |

From PN1[CH-][N+]#CC1

| product | barrier (kJ/mol) | reaction energy (kJ/mol) | kind |
|---|---|---|---|
| Pn1ccnc1 | 43 ± 2 | -294 ± 2 | [1,2] hydrogen shift |
| C=C=N/C=N/P | 44 ± 2 | -109 ± 2 | ring opening |
| PN1[C]N[C]C1 | 303 ± 2 | 18 ± 2 | [1,2] hydrogen shift |